[1,3] shift of a group: 7 computed examples (electronic energies, gas phase; closed-shell steps only)

(barrier, reaction energy; kcal/mol)
C=C=CCCl → C=CC(=C)Cl: 51.7 ± 0.3, -15.1 ± 0.3
CC=C=CSC → C/C=C(/C)C=S: 73.6 ± 0.4, -18.4 ± 0.4
CC=C=CCl → C#CC(C)Cl: 57.5 ± 0.4, 0.6 ± 0.3
CC1=NOC=CCC1C(=O)O → CC1=N[C@@H](C=O)C[C@@H]1C(=O)O: 28.8 ± 2.1, -46.2 ± 0.8
CSC1=NC1(C)CCl → CSC1(CCl)N=C1C: 84.3 ± 0.6, 3.3 ± 0.6
CC=C=CS(C)(=O)=O → C/C=C(\C)C=S(=O)=O: 77.9 ± 0.6, 0.5 ± 0.6
C=C(C)C(S)CCP(C)C → C/C(=C/CCP(C)C)CS: 58.9 ± 2.1, 0.8 ± 0.7